Loss of methanethiol, calculated barrier and reaction energy (gas phase, electronic energies; products apart; closed-shell steps only; from a machine-learned potential, ±0.6 kcal/mol)

barrier, reaction energy in kcal/mol
CC/C(=C/CO)SC | CC=C=CCO.CS | 83.4 | +34.6
CSCC(C)C#N | C=C(C)C#N.CS | 72.6 | +21.2
C=NC1(SC)CCOC1 | C=NC1=CCOC1.CS | 58.4 | +22.4
CSC1(CO)CN1 | CS.OCC1=NC1 | 66.7 | +32.4
CSC(=O)O/C=C\O | CS.O=c1occo1 | 54.2 | +8.8
CCC(Cl)C(=N)CS | CCC(Cl)C#N.CS | 98.9 | +11.3